[1,4] hydrogen shift: 10 computed examples (gas phase, no zero-point energy; closed-shell steps only; machine-learned potential)

reaction energy, barrier in kcal/mol
C=C=C(O)OP[SiH3]>>C=C[C-](O)/[O+]=P/[SiH3]  -2.3 ± 2.1  20.1 ± 0.5
C=CCN=C=C1OC1(Br)CC>>C=C/C=N\[C][C@@H]1O[C@@]1(Br)CC  -5.7 ± 0.8  44.2 ± 0.8
C=C(S)C(C)(C)O>>CC(=[SH+])C(C)(C)[O-]  +56.5 ± 0.5  60.4 ± 0.5
NSC1=CCC(=O)O1>>N=[S+][C-]1CCC(=O)O1  +21.8 ± 0.6  48.7 ± 0.6
C/C=C1\N=CC(C)N([SiH3])N1C>>C/C=C1\[N-]CC(C)[N+](=[SiH2])N1C  +43.1 ± 2.2  54.3 ± 2.1
C/C(CS)=C1/CCC=N1>>C=C(CS)[C-]1CCC=[NH+]1  +33.5 ± 0.6  59.0 ± 0.7
CC(N)=C=C=CO>>CC(=[NH2+])C=C=C[O-]  +7.7 ± 0.5  53.5 ± 0.6
C=C(S)/N=N/[SiH2]N>>C=C([S-])/N=[NH+]/[SiH2]N  +4.7 ± 0.5  6.8 ± 0.5
C=C=C(O)OP[SiH3]>>C=C[C-](O)/[O+]=P\[SiH3]  -0.6 ± 0.5  17.9 ± 0.5
C=C1OCCNC1=S>>CC1=[O+]CCN=C1[S-]  +28.7 ± 0.6  90.4 ± 0.6